[R]NC(=O)O (loss of water): computed barriers against R (gas phase, electronic energies; closed-shell steps only; lowest routes found; from a machine-learned potential)

R = nitro: O=C(O)N[N+](=O)[O-] → O.O=C=N[N+](=O)[O-]

barrier, kcal/mol
O=C(O)NBr → O.O=C=NBr: 53.2 ± 0.4
O=C(O)NCl → O.O=C=NCl: 53.6 ± 0.4
O=C(O)N[N+](=O)[O-] → O.O=C=N[N+](=O)[O-]: 54.2 ± 0.5
N#CNC(=O)O → N#CN=C=O.O: 54.5 ± 0.4
C#CNC(=O)O → C#CN=C=O.O: 55.5 ± 0.4
O=C(O)NC(F)(F)F → O.O=C=NC(F)(F)F: 56.0 ± 0.6
Nc1ccc(NC(=O)O)cc1 → Nc1ccc(N=C=O)cc1.O: 56.3 ± 0.8
O=C(O)Nc1ccc(F)cc1 → O.O=C=Nc1ccc(F)cc1: 56.3 ± 0.8
O=C(O)Nc1ccc(Cl)cc1 → O.O=C=Nc1ccc(Cl)cc1: 56.4 ± 0.8
N#Cc1ccc(NC(=O)O)cc1 → N#Cc1ccc(N=C=O)cc1.O: 56.5 ± 0.8
O=C(O)Nc1ccc(C(F)(F)F)cc1 → O.O=C=Nc1ccc(C(F)(F)F)cc1: 56.5 ± 1.0
O=C(O)NOC(F)(F)F → O.O=C=NOC(F)(F)F: 56.5 ± 0.6
O=C(O)Nc1cccs1 → O.O=C=Nc1cccs1: 56.5 ± 0.6
O=C(O)Nc1ccccc1 → O.O=C=Nc1ccccc1: 56.5 ± 0.7
O=C(O)Nc1ccco1 → O.O=C=Nc1ccco1: 56.8 ± 0.6
O=C(O)Nc1ccncc1 → O.O=C=Nc1ccncc1: 56.9 ± 0.7
O=C(O)NS → O.O=C=NS: 56.9 ± 0.4
O=C(O)NOc1ccccc1 → O.O=C=NOc1ccccc1: 57.0 ± 0.8
C=C(C)NC(=O)O → C=C(C)N=C=O.O: 57.2 ± 0.5
CC(C)(C)NC(=O)O → CC(C)(C)N=C=O.O: 57.2 ± 0.6
CSNC(=O)O → CSN=C=O.O: 57.3 ± 0.4
CONC(=O)O → CON=C=O.O: 57.6 ± 0.4
O=C(O)N[SiH3] → O.O=C=N[SiH3]: 57.6 ± 0.3
CC(=O)ONC(=O)O → CC(=O)ON=C=O.O: 57.9 ± 0.6
CP(C)NC(=O)O → CP(C)N=C=O.O: 57.9 ± 0.5
CN(C)NC(=O)O → CN(C)N=C=O.O: 58.1 ± 0.5
O=C(O)NO → O.O=C=NO: 58.2 ± 0.4
N#CCNC(=O)O → N#CCN=C=O.O: 58.3 ± 0.5
O=C(O)NC1CCC1 → O.O=C=NC1CCC1: 58.4 ± 0.6
O=C(O)NC1CO1 → O.O=C=NC1CO1: 58.4 ± 0.5
O=C(O)NC1CC1 → O.O=C=NC1CC1: 58.4 ± 0.5
CC(C)NC(=O)O → CC(C)N=C=O.O: 58.4 ± 0.5
CNC(=O)O → CN=C=O.O: 58.5 ± 0.3
C=CCNC(=O)O → C=CCN=C=O.O: 58.6 ± 0.5
CCNC(=O)O → CCN=C=O.O: 58.6 ± 0.4
O=C(O)NC(F)F → O.O=C=NC(F)F: 58.7 ± 0.5
O=C(O)NCc1ccccc1 → O.O=C=NCc1ccccc1: 58.9 ± 0.8
C#CCNC(=O)O → C#CCN=C=O.O: 58.9 ± 0.5
O=C(O)NCCl → O.O=C=NCCl: 59.4 ± 0.4
NCNC(=O)O → NCN=C=O.O: 59.5 ± 0.4
O=C(O)CNC(=O)O → O.O=C=NCC(=O)O: 59.6 ± 0.6
COCNC(=O)O → COCN=C=O.O: 59.9 ± 0.5
O=C(O)NCF → O.O=C=NCF: 59.9 ± 0.4
O=C(O)NCCO → O.O=C=NCCO: 60.2 ± 0.5
CC(=O)CNC(=O)O → CC(=O)CN=C=O.O: 60.5 ± 0.6
CC(=O)NC(=O)O → CC(=O)N=C=O.O: 60.7 ± 0.5
O=C(O)NCO → O.O=C=NCO: 61.4 ± 0.4
NNC(=O)O → NN=C=O.O: 61.7 ± 0.4
O=C(O)NC(=O)O → O.O=C=NC(=O)O: 61.8 ± 0.5
O=CNC(=O)O → O.O=C=NC=O: 62.1 ± 0.4
NC(=O)NC(=O)O → NC(=O)N=C=O.O: 63.6 ± 0.5
O=C(O)NB(O)O → O.O=C=NB(O)O: 64.2 ± 0.5